Isomers by computed energy, kJ/mol (electronic energies, gas phase; best shapes found; from a machine-learned potential)

isomer,energy
NCC(=O)SN=O,0
NCC(=O)ON=S,11 ± 2
O=NSC1(O)CN1,106 ± 2
N/C=C([O-])/[S+]=N\O,146 ± 9

---

isomer,energy
CN[C@](N)(C=S)[C@@H](N)F,0
CN[C@]1([C@@H](N)F)N[C@@H]1S,54 ± 3
CN[C@]1([C@@H](N)F)N[C@H]1S,67 ± 3
C[NH2+]C(N)(C=S)[C-](N)F,201 ± 3

---

isomer,energy
[O-]c1cccc(-c2ccc(C(F)(F)F)cc2)c1,0
Oc1[c-]c(-c2ccc(C(F)(F)F)cc2)ccc1,141 ± 5
Oc1[c-]ccc(-c2ccc(C(F)(F)F)cc2)c1,157 ± 5

---

isomer,energy
CO[C@]1(C)NCC[C@H]1C,0
CCCC/N=C(\C)OC,9 ± 3
COCCC(C)C(C)=N,34 ± 3
C=C[C@@H](C)[C@@](C)(N)OC,47 ± 3
C=C(OC)C(C)CCN,53 ± 3

---

isomer,energy
CN/C=C\C(C)=S,0
C/N=C/CC(C)=S,47 ± 2
CC1=CCN(C)S1,53 ± 2
C=NCCC(C)=S,59 ± 2

---

isomer,energy
O/N=C1\[SiH2]OC1/C=C\F,0
O=C(/C=C\F)/C([SiH3])=N/O,42 ± 3
O=N/C([SiH3])=C(O)\C=C/F,98 ± 3
O=NC([SiH3])C(=O)/C=C\F,114 ± 3
O/N=C(\[SiH3])C(O)=C=CF,137 ± 3